Computed reactant, transition state and product (gas phase, no zero-point energy; ±0.03 eV)

C=C(C)CCN(C)N → CN1CCC(C)(C)N1

Start (Å)
C 1.79 -1.32 0.27
C 0.65 -0.94 0.86
C -0.39 -1.93 1.28
C 0.37 0.51 1.14
C -0.90 1.08 0.48
N -0.95 1.11 -0.98
C 0.19 1.76 -1.59
N -1.16 -0.21 -1.49
H 2.54 -0.60 -0.02
H 2.00 -2.37 0.09
H -0.06 -2.95 1.11
H -1.32 -1.76 0.74
H -0.61 -1.81 2.35
H 1.24 1.11 0.86
H 0.24 0.64 2.22
H -1.78 0.54 0.81
H -1.01 2.12 0.81
H 0.00 1.88 -2.65
H 0.32 2.75 -1.14
H 1.13 1.19 -1.47
H -0.27 -0.68 -1.63
H -1.61 -0.11 -2.39

Saddle point (Å), 2.48 eV above the start
C 1.07 -1.31 -0.33
C 0.50 -0.96 0.93
C -0.37 -1.93 1.66
C 0.25 0.51 1.22
C -0.90 1.07 0.40
N -0.70 1.05 -1.06
C 0.39 1.85 -1.57
N -0.96 -0.15 -1.66
H 1.90 -0.68 -0.64
H 1.29 -2.37 -0.46
H -0.07 -2.96 1.46
H -1.42 -1.83 1.35
H -0.34 -1.76 2.74
H 1.16 1.09 1.01
H 0.02 0.65 2.28
H -1.81 0.49 0.58
H -1.10 2.11 0.68
H 0.25 2.00 -2.64
H 0.39 2.82 -1.08
H 1.38 1.38 -1.42
H 0.19 -1.04 -1.14
H -0.72 -0.03 -2.64

Product (Å), -0.46 eV from the start
C 1.15 -1.28 -0.80
C -0.03 -0.80 0.04
C -0.79 -2.01 0.58
C 0.39 0.15 1.18
C -0.61 1.30 1.06
N -0.88 1.42 -0.37
C 0.21 2.10 -1.07
N -1.00 0.02 -0.74
H 1.72 -0.45 -1.21
H 1.83 -1.89 -0.20
H -0.14 -2.65 1.18
H -1.20 -2.59 -0.24
H -1.62 -1.67 1.20
H 1.41 0.50 1.03
H 0.35 -0.34 2.15
H -1.55 1.04 1.55
H -0.25 2.24 1.45
H 0.02 2.07 -2.14
H 0.22 3.14 -0.75
H 1.21 1.67 -0.88
H 0.80 -1.90 -1.63
H -0.84 -0.05 -1.74

Bond lengths, start to saddle to product (Å; atoms in order): N8–H21 1.02, 1.54, 2.78; C1–H21 2.88, 1.23, 1.09; C2–N8 3.05, 3.08, 1.50


CCN1C[C@H](C)[C@H]1C → C/C=N/CC(C)CC

Start (Å)
C -2.71 -0.60 0.39
C -1.86 0.27 -0.51
N -0.61 0.66 0.12
C 0.33 1.41 -0.74
C 1.49 0.61 -0.14
C 2.59 0.12 -1.05
C 0.41 -0.39 0.33
C 0.52 -0.95 1.73
H -2.20 -1.54 0.61
H -2.91 -0.10 1.33
H -3.65 -0.85 -0.09
H -2.40 1.18 -0.76
H -1.66 -0.26 -1.46
H 0.19 1.17 -1.80
H 0.31 2.49 -0.61
H 1.90 1.13 0.73
H 3.19 0.95 -1.42
H 3.25 -0.57 -0.53
H 2.17 -0.40 -1.91
H 0.30 -1.20 -0.41
H -0.36 -1.54 2.00
H 1.40 -1.59 1.81
H 0.61 -0.13 2.44

Saddle point (Å), 2.69 eV above the start
C -3.24 0.76 0.89
C -2.13 0.71 -0.14
N -0.89 1.22 0.38
C 0.19 1.15 -0.57
C 1.28 0.19 -0.08
C 2.53 0.34 -0.95
C 0.80 -1.23 -0.07
C 1.35 -2.21 0.91
H -2.98 0.16 1.76
H -3.40 1.78 1.22
H -4.17 0.38 0.47
H -2.40 1.29 -1.04
H -1.97 -0.31 -0.49
H -0.14 0.84 -1.57
H 0.63 2.15 -0.65
H 1.53 0.48 0.95
H 2.91 1.36 -0.91
H 3.32 -0.33 -0.62
H 2.30 0.11 -1.99
H 0.29 -1.59 -0.95
H 0.78 -3.14 0.90
H 2.39 -2.46 0.70
H 1.32 -1.80 1.92

Product (Å), -0.50 eV from the start
C -3.28 1.29 1.04
C -2.05 1.27 0.18
N -0.88 1.29 0.68
C 0.23 1.25 -0.25
C 1.15 0.06 0.02
C 2.39 0.18 -0.86
C 0.41 -1.25 -0.20
C 1.21 -2.48 0.20
H -3.00 1.36 2.09
H -3.92 2.13 0.76
H -3.86 0.38 0.88
H -2.21 1.23 -0.90
H -0.52 -1.23 0.37
H -0.11 1.22 -1.30
H 0.80 2.18 -0.11
H 1.45 0.12 1.07
H 2.88 1.14 -0.73
H 3.12 -0.60 -0.63
H 2.12 0.08 -1.92
H 0.12 -1.32 -1.26
H 0.62 -3.39 0.08
H 2.11 -2.59 -0.40
H 1.52 -2.42 1.25

Changing bonds at start, saddle and product (Å; atoms numbered as listed): C2–H13 1.10, 1.10, 2.94; N3–C7 1.48, 3.01, 2.98; C7–H13 2.74, 2.95, 1.09


COC1SNCN=C1C → COC(=S)/C(C)=N\CN

Start (Å)
C 0.69 -2.60 0.88
O 0.98 -1.22 0.70
C -0.08 -0.51 0.14
S -0.33 -0.94 -1.62
N -1.54 0.27 -1.72
C -0.95 1.60 -1.72
N -0.17 1.89 -0.54
C 0.21 0.98 0.27
C 1.00 1.37 1.48
H 0.56 -3.11 -0.08
H -0.22 -2.72 1.47
H 1.53 -3.03 1.41
H -1.02 -0.75 0.65
H -2.13 0.11 -2.53
H -0.29 1.78 -2.57
H -1.76 2.32 -1.75
H 2.00 0.95 1.44
H 1.05 2.46 1.52
H 0.53 0.99 2.39

Saddle point (Å), 2.32 eV above the start
C 0.32 -2.57 1.09
O 0.90 -1.30 0.86
C 0.11 -0.49 0.08
S 0.13 -0.87 -1.77
N -1.35 0.10 -1.62
C -1.01 1.56 -1.54
N -0.03 1.87 -0.54
C 0.45 0.94 0.21
C 1.36 1.35 1.33
H 0.20 -3.12 0.15
H -0.65 -2.46 1.57
H 1.00 -3.11 1.75
H -1.40 -0.26 -0.51
H -2.08 -0.12 -2.30
H -0.69 1.92 -2.51
H -1.95 2.05 -1.27
H 2.32 0.85 1.23
H 1.49 2.43 1.32
H 0.94 1.04 2.29

Product (Å), -0.41 eV from the start
C -0.08 -2.60 0.90
O 0.10 -1.18 0.99
C 0.52 -0.54 -0.09
S 1.01 -1.22 -1.49
N -1.84 0.36 -0.98
C -1.10 1.59 -1.23
N 0.00 1.87 -0.32
C 0.69 0.93 0.19
C 1.83 1.24 1.11
H -0.82 -2.82 0.13
H -0.42 -2.91 1.88
H 0.86 -3.07 0.64
H -2.81 0.55 -0.80
H -1.76 -0.30 -1.74
H -0.67 1.59 -2.24
H -1.77 2.44 -1.16
H 2.76 0.84 0.70
H 1.91 2.31 1.23
H 1.67 0.77 2.08

Changing bonds at start, saddle and product (Å; atoms numbered as listed): C3–H13 1.10, 1.63, 3.58; S4–N5 1.72, 1.77, 3.30; N5–H13 2.63, 1.17, 1.01